[R]C1CO1 with hydroxyborane: calculated barriers for 5 substituents R (electronic energies, gas phase; relative to separate molecules; lowest routes found)

R = methoxymethyl: BO.COCC1CO1 → COCCCOBO

barrier, reaction energy (kJ/mol)
- methoxymethyl  144 ± 3  -321 ± 2
- 4-fluorophenyl  121 ± 4  -317 ± 4
- methyl  145 ± 2  -316 ± 2
- H  163 ± 2  -335 ± 1
- difluoromethyl  169 ± 2  -334 ± 2